Computed reactions and their energies (gas phase, no zero-point energy; products apart; closed-shell steps only; from a machine-learned potential, ±0.5 kcal/mol)

reactant: CNC(C)[P:1]([CH3:2])[OH:3]
product: CNC(C)[P:1]=[CH2:2].[OH2:3]
bonds: broken P1–O3, C2–H4; formed O3–H4
reaction energy: 40.4 kcal/mol

reactant: CNC(C)[P:1]([CH3:2])[OH:3]
product: CNC(C)[P:1]=[O:3].[CH4:2]
bonds: broken P1–C2, O3–H4; formed C2–H4
reaction energy: 21.3 kcal/mol

reactant: CN[CH:1](C)[P:2](C)[OH:3]
product: CN[CH2:1]C.C[P:2]=[O:3]
bonds: broken C1–P2, O3–H4; formed C1–H4
reaction energy: 23.4 kcal/mol

reactant: C[NH:1][CH:2](C)[P:3](C)[OH:4]
product: C[NH+:1]([CH2:2]C)[P:3](C)[O-:4]
bonds: broken C2–P3, O4–H5; formed N1–P3, C2–H5
reaction energy: 4.2 kcal/mol

reactant: CP(O)[CH:2]([NH:1]C)[CH3:3]
product: CP(O)/[CH:2]=[N:1]/C.[CH4:3]
bonds: broken N1–H4, C2–C3; formed C3–H4
reaction energy: 13.7 kcal/mol

reactant: CC[CH2:1][CH:2](SN(C)CCl)[Cl:3]
product: CC/[CH:1]=[CH:2]/SN(C)CCl.[ClH:3]
bonds: broken C1–H4, C2–Cl3; formed Cl3–H4
reaction energy: 19.3 kcal/mol

reactant: CCC[CH:1](Cl)[S:2][N:3](C)CCl
product: CCC[C:1](Cl)=[S:2].C[NH:3]CCl
bonds: broken C1–H4, S2–N3; formed N3–H4
reaction energy: 9.0 kcal/mol

reactant: CC[CH2:1][CH:2](SN(C)CCl)[Cl:3]
product: CC[CH:1]([CH2:2]SN(C)CCl)[Cl:3]
bonds: broken C1–H4, C2–Cl3; formed C1–Cl3, C2–H4
reaction energy: 1.5 kcal/mol